Loss of ammonia: 12 computed examples (gas phase, no zero-point energy; products apart; closed-shell steps only; machine-learned potential)

reaction energy, barrier in kJ/mol
COC1=CCCC1(N)O>>COC1=CCCC1=O.N  19 ± 3  173 ± 3
CC/C(NN)=C(\O)CN>>CCC(=N)/C(O)=C/N.N  -108 ± 3  182 ± 9
C=C=C(CN)SC(C=O)CF>>C#CC(=C)SC(C=O)CF.N  71 ± 3  216 ± 3
C[C@]1(N)C[C@@](F)(Cl)CN1>>CC1=NCC(F)(Cl)C1.N  34 ± 3  229 ± 3
C=CC([SiH3])C(N)N>>C=C/C([SiH3])=C/N.N  28 ± 2  248 ± 2
C=C(P)C(N)(N=S)C(N)N>>C=C(P)C(N)(C=N)N=S.N  74 ± 9  249 ± 9
C=CC(=C)CC(Cl)CCN>>C=CC(=C)CC(Cl)C=C.N  66 ± 3  280 ± 3
C/C=C(/S)C(C)CN>>C=C(C)/C(S)=C\C.N  50 ± 2  287 ± 2
C[C@]1(N)C[C@@](F)(Cl)CN1>>CC1=CC(F)(Cl)CN1.N  55 ± 3  288 ± 3
CNC(C)(N)/N=C/N>>C=C(/N=C/N)NC.N  52 ± 2  299 ± 2
CC[C@H](O)[C@](N)(C=O)CF>>CC/C(O)=C(/C=O)CF.N  -7 ± 3  322 ± 3
CCC(=C=O)N(N)[C@H]1C[C@@H]1C>>CCC(=C=O)/N=C1/CC1C.N  -7 ± 3  337 ± 3